Easiest reactions found, calculated (gas phase, no zero-point energy; products in contact; ±0.7 kcal/mol)

Start: CSC(N)(N)C(Cl)=C(C)C

| product | reaction energy (kcal/mol) | barrier (kcal/mol) |
|---|---|---|
| CC(C)=C(Cl)C(N)=[NH2+].C[S-] | 10 | 29 |